Calculated reactions (electronic energies, gas phase; relative to separate molecules; closed-shell steps only; ±0.6 kcal/mol)

reactant: ClC1=CCN=C1.NC=C=NCF
product: N[C@H]1/C(=N/CF)N2C=C(Cl)[C@H]1C2
barrier: 25 kcal/mol

reactant: ClC1=CCN=C1.NC=C=NCF
product: NC/C(=N/CF)C1N=CC=C1Cl
barrier: 29 kcal/mol

reactant: ClC1=CCN=C1.NC=C=NCF
product: N[C@H]1/C(=N\CF)N2C=C(Cl)[C@H]1C2
barrier: 29 kcal/mol

reactant: ClC1=CCN=C1.NC=C=NCF
product: N=C/C(=N\CF)C1(Cl)C=NCC1
barrier: 37 kcal/mol

* * *

reactant: O=C(O)CCCCCl
product: C=CCCC(=O)O.Cl
barrier: 62 kcal/mol

reactant: O=C(O)CCCCCl
product: C=C(O)O.C=CCCl
barrier: 72 kcal/mol

reactant: O=C(O)CCCCCl
product: OC(O)=CCCCCl
barrier: 76 kcal/mol

reactant: O=C(O)CCCCCl
product: CCCCCl.O=C=O
barrier: 76 kcal/mol

reactant: O=C(O)CCCCCl
product: O.O=C=CCCCCl
barrier: 80 kcal/mol

reactant: O=C(O)CCCCCl
product: OC1(O)CCCC1Cl
barrier: 84 kcal/mol

* * *

reactant: CC(=S)C(N)=S.CC(S)=C(O)O
product: C=C(SC(O)(O)C(C)S)C(N)=S
barrier: 25 kcal/mol